Isomers, calculated energies in kcal/mol (gas phase, electronic energies; best shapes found)

| isomer | energy |
|---|---|
| CC/C(C)=C(\Cl)C=O | 0.0 |
| C=C(CC)C(Cl)C=O | 4.5 ± 0.6 |
| C/C=C(C)/C(Cl)=C\O | 7.7 ± 0.6 |
| C=C(CC)/C(Cl)=C\O | 10.2 ± 0.6 |
| CCC1(C)OC=C1Cl | 22.6 ± 0.6 |

| isomer | energy |
|---|---|
| O=C1SC=N/C1=C/O | 0.0 |
| O=Cc1ncsc1O | 1.2 ± 0.6 |
| O=Cc1[nH+]csc1[O-] | 7.2 ± 0.6 |
| O=CC1=NCSC1=O | 12.7 ± 0.6 |
| O=C=C(C=O)/N=C\S | 39.2 ± 0.6 |

| isomer | energy |
|---|---|
| C=C1NC(=O)OC1(C)C1=CC1 | 0.0 |
| C=C1N=C(O)OC1(C)C1=CC1 | 14.8 ± 0.8 |
| C=C(N=C=O)C(C)(O)C1=CC1 | 17.8 ± 0.8 |
| C[C@]1(C2=CC2)O[C@]1(C)N=C=O | 24.7 ± 0.8 |
| CC(O)(C1=CC1)C1=NC(=O)C1 | 34.6 ± 0.8 |

| isomer | energy |
|---|---|
| C=C1C=[NH+]N([S-])CC1 | 0.0 |
| C=C1CC=N[NH2+]C1[S-] | 0.4 ± 0.6 |
| C=C1CCN=[NH+]C1[S-] | 1.6 ± 0.6 |
| C=C1CCN2NC1S2 | 3.4 ± 0.6 |
| C=C1CC[N+]2([S-])NC12 | 8.7 ± 0.6 |

| isomer | energy |
|---|---|
| C=C(C)C(C)=C=C(C)O | 0.0 |
| C/C=C(\C)C(C)=C=CO | 4.3 ± 0.4 |
| C=C(CC)C(C)=C=CO | 5.6 ± 0.4 |
| C/C=C(/C)C(C)=C=CO | 7.1 ± 0.4 |
| CC/C(C)=C(/C)C#CO | 13.5 ± 0.4 |

| isomer | energy |
|---|---|
| CC[C@H]1O[C@@](O)(CC)CC1=O | 0.0 |
| C=C(O)C(CC)OC(=O)CC | 5.8 ± 0.5 |
| CC[C@H]1OCC(=O)[C@H](CC)O1 | 16.6 ± 0.5 |